Isomers by computed energy, kcal/mol (electronic energies, gas phase; best shapes found)

isomer,energy
CC1(C)N=CCO1,0.0
CC(C)=N/C=C\O,6.8 ± 0.5
CC(C)=NCC=O,8.1 ± 0.5
C=C(C)/N=C\CO,20.2 ± 0.5
CC(C)=NC1CO1,26.9 ± 0.5

isomer,energy
ClCC12CC[C]N1SBO2,0.0
C#CN1SBOC1(C)CCl,4.8 ± 0.7
C=C=NSBO/C(C)=C\Cl,6.4 ± 0.7
C=C=NSBO/C(C)=C/Cl,7.8 ± 0.7
C=C=NSBOC(=C)CCl,9.1 ± 0.7
C#CN(SBO)C(=C)CCl,14.1 ± 0.7
C#CN(SBO)/C(C)=C/Cl,15.4 ± 0.7
C#CNSBO/C(C)=C/Cl,24.9 ± 0.7
C#CNSBOC(=C)CCl,25.8 ± 0.7

isomer,energy
N=Cc1cc[nH+]cc1,0.0
[NH2+]=Cc1ccncc1,9.0 ± 0.6
N=CC1=CC=[N+]=CC1,51.8 ± 0.6

isomer,energy
CC1=C(Cl)[C@H](F)[C@@H]1C,0.0
C/C=C(C)\C(Cl)=C\F,0.3 ± 0.6
CC1=C(Cl)[C@@H]1[C@@H](C)F,26.1 ± 0.6
CC1=C([C@@H](F)Cl)[C@@H]1C,28.1 ± 0.6

isomer,energy
CO[C@](C)(O)C[Si@H](C)Cl,0.0
COC(C)(O)CC[SiH2]Cl,8.8 ± 0.6
COC(C)(O)C[SiH2]CCl,41.5 ± 0.6

isomer,energy
CC1=NCOB1,0.0
C=C1BOCN1,10.4 ± 0.4
Cc1[bH-]oc[nH+]1,11.8 ± 0.4
CC1=NC=[O+][BH2-]1,22.4 ± 0.5
C=N/C(C)=B\O,45.4 ± 0.4

isomer,energy
CC1=NNCC(N)=C1,0.0
CC1=NNCC(=N)C1,3.2 ± 0.6
CC1=CC(=N)CNN1,6.3 ± 0.6
CC1=CC(N)=CNN1,13.6 ± 0.6
C=N/N=C(C)\C=C\N,16.0 ± 0.6
CC1=CC(N)C=[NH+][N-]1,18.0 ± 0.6
C=C(N)/C=C(/C)N=N,20.6 ± 0.6

isomer,energy
CCC1CCC(C)=NS1,0.0
C[C@H]1[C@@H]2CC[C@@]1(C)NS2,0.0
C=C1CCC(CC)SN1,12.1 ± 0.6
CCCC/C=C(/C)N=S,35.1 ± 2.1
CC/C=C/CC(C)N=S,40.6 ± 2.1

isomer,energy
C=C1CO[C@@H]2CC[C@@H](C)[C@]12S,0.0
C=C1CO[C@@H]2C[C@@H](C)[C@@]1(S)C2,2.3 ± 0.8
C[C@@H]1C=C[C@H]2C[C@H](CO)[C@]21S,11.4 ± 0.8
C=C(CO)[C@]1(S)C=CC[C@H]1C,12.9 ± 0.8
C=C(CO)C(=S)/C=C\CCC,22.3 ± 0.8

isomer,energy
NC(=O)C(N)OC=O,0.0
NOC1OC=C(N)O1,77.2 ± 0.6
N=C=COC(O)ON,97.1 ± 0.6